Calculated reactions (gas phase, electronic energies; relative to the pair in contact)

reactant: C[N:1](C)CCBr.O=[N+]=[O:2]
product: C[N+:1](C)(CCBr)[O:2]N=O
bonds: formed N1–O2
barrier: 15.9 ± 2.1 kcal/mol

reactant: C[N:3](C)C[CH2:1][Br:2].O=[N+:4]=O
product: C[N+:3]1(C)C[CH2:1]1.O=[N+:4]([O-])[Br:2]
bonds: broken C1–Br2; formed C1–N3, Br2–N4
barrier: 18.4 ± 2.2 kcal/mol

reactant: C[CH:1](Br)[N+:2](=O)[O-:3].O=[N+:4]=[O:5]
product: C[CH:1](Br)[O:5][N+:4]([O-])=[O:3].[O+]#[N:2]
bonds: broken C1–N2, N2–O3; formed C1–O5, O3–N4
barrier: 29.2 ± 0.6 kcal/mol

reactant: CC(Br)[N+](=O)[O-:1].O=[N+:2]=[O:3]
product: CC(Br)N([O-])[O+:1]=[O:3].[O+]#[N:2]
bonds: broken N2–O3; formed O1–O3
barrier: 38.6 ± 0.7 kcal/mol